Easiest reactions found, calculated (electronic energies, gas phase; relative to separate molecules; products apart, ions in contact; closed-shell steps only; machine-learned potential)

C=COOF.C[C@H]1C[C@]1(S)Cl

| product | barrier (kcal/mol) | reaction energy (kcal/mol) | kind |
|---|---|---|---|
| C=C[O-].CC(C=O)C(=[SH+])Cl.F | 47.8 ± 2.1 | -100.5 ± 2.1 | loss of hydrogen fluoride |

Nc1nc(=O)[nH]cc1Cc1ccccc1

| product | barrier (kcal/mol) | reaction energy (kcal/mol) | kind |
|---|---|---|---|
| Nc1[nH]c(=O)ncc1Cc1ccccc1 | 75.0 ± 1.1 | 7.4 ± 1.1 | [1,5] hydrogen shift |
| N=C1N=C([O-])[NH+]=CC1Cc1ccccc1 | 82.4 ± 1.1 | 41.9 ± 1.1 | [1,3] hydrogen shift |

C=C(C)CCCC(C)(C)C

| product | barrier (kcal/mol) | reaction energy (kcal/mol) | kind |
|---|---|---|---|
| C.C=C(C)C1CCC1(C)C | 107.9 ± 2.0 | 21.4 ± 0.4 | loss of methane |

C/C(=N\N)C1C[SiH2]1

| product | barrier (kcal/mol) | reaction energy (kcal/mol) | kind |
|---|---|---|---|
| CC1=CC[SiH2]N1N | 17.3 ± 0.5 | -31.9 ± 0.5 | [1,3] shift of a group |
| C[C@]1(NN)[C@H]2C[Si@H]21 | 38.3 ± 0.5 | 11.0 ± 0.5 |  |
| C/C(NN)=C1\C[SiH2]1 | 61.0 ± 0.5 | 13.3 ± 0.5 | [1,3] hydrogen shift |
| C[C@H]1[C@H]2C[Si@H]2N1N | 77.3 ± 0.5 | 13.5 ± 0.5 |  |

C=C=C(O)C(O)(C=C)CC

| product | barrier (kcal/mol) | reaction energy (kcal/mol) | kind |
|---|---|---|---|
| CC/C(O)=C/CCC#CO | 39.8 ± 0.4 | 4.5 ± 0.4 | [3,3] sigmatropic shift |
| C=C1C(=O)[C@](O)(CC)[C@H]1C | 46.3 ± 0.4 | -25.4 ± 0.4 |  |
| C=CC(=O)CC.CC#CO | 46.5 ± 0.4 | 16.3 ± 0.4 |  |
| C=C.C=C/C(O)=C(/O)C=C | 49.4 ± 0.4 | 2.4 ± 0.4 | loss of ethylene |
| C=C.C=C=C(O)/C(O)=C/C | 58.6 ± 0.4 | 21.2 ± 0.4 | loss of ethylene |
| C=C/C(O)=C/C.CC#CO | 60.4 ± 0.4 | 24.9 ± 0.4 |  |
| C=C1CCC(O)(CC)C1=O | 63.9 ± 2.0 | -47.2 ± 0.4 |  |
| C=CC1(CC)OC(C)=C1O | 73.6 ± 0.5 | -3.9 ± 0.4 |  |
| C=C=CO.C=CC(=O)CC | 79.0 ± 0.4 | 11.4 ± 0.4 |  |

Cl[SiH2]C1[O+]=[Si-]1

| product | barrier (kcal/mol) | reaction energy (kcal/mol) | kind |
|---|---|---|---|
| [SiH2]=C/[O+]=[Si-]/Cl | 27.1 ± 0.3 | 18.3 ± 0.3 |  |
| Cl[SiH2]C1=[SiH]O1 | 46.9 ± 0.4 | 34.1 ± 0.3 | [1,2] hydrogen shift |